Calculated barriers for different R in [R]CC(N)(O)C(C)C (loss of water) (electronic energies, gas phase; closed-shell steps only; lowest routes found; ±0.7 kcal/mol)

R = methylsulfinyl: CC(C)C(N)(O)CS(C)=O → CC(C)C(=N)CS(C)=O.O

barrier, kcal/mol
C=C(C)CC(N)(O)C(C)C → C=C(C)CC(=N)C(C)C.O: 50.3
CC(C)CC(N)(O)C(C)C → CC(C)CC(=N)C(C)C.O: 50.4
CC(C)C(N)(O)CC=O → CC(C)C(=N)CC=O.O: 51.7
CC(C)C(C)(N)O → CC(=N)C(C)C.O: 51.9
CC(=O)CC(N)(O)C(C)C → CC(=O)CC(=N)C(C)C.O: 55.1
CC(C)C(N)(O)CS(C)=O → CC(C)C(=N)CS(C)=O.O: 55.3
CC(C)C(N)(O)CC(N)=O → CC(C)C(=N)CC(N)=O.O: 55.7
CC(C)C(N)(O)CC(=O)O → CC(C)C(=N)CC(=O)O.O: 56.2